Computed reactions, easiest found (gas phase, no zero-point energy; reactants and products apart; closed-shell steps only; machine-learned potential)

Reactions of CC(N)OC1=CN=COC1
- CC=N.O=C1CN=COC1: barrier 142 ± 3 kJ/mol, reaction energy 46 ± 3 kJ/mol
- CC=N.OC1=CN=COC1: barrier 180 ± 3 kJ/mol, reaction energy 74 ± 3 kJ/mol
- C[C@H](N)OC1=CO[C@H]2N[C@@H]12: barrier 306 ± 3 kJ/mol, reaction energy 110 ± 3 kJ/mol

---

Reactions of C=NC1(C#CCC)CC(Br)=N1
- C=N/C(C#CCC)=N/C(=C)Br: barrier 137 ± 3 kJ/mol, reaction energy -25 ± 3 kJ/mol  (ring opening)
- CC=C=C1N(C)C12CC(Br)=N2: barrier 249 ± 3 kJ/mol, reaction energy 100 ± 3 kJ/mol

---

Reactions of C=C[C@H]1O[C@H](Cl)[C@@](C)(F)O1
- C=C[C@@H]1OC(=C)[C@@H](Cl)O1.F: barrier 230 ± 3 kJ/mol, reaction energy 91 ± 3 kJ/mol  (loss of hydrogen fluoride)
- CC(=O)C(Cl)O/C=C\CF: barrier 258 ± 3 kJ/mol, reaction energy 69 ± 3 kJ/mol
- C/C=C\OC(C)(F)C(=O)Cl: barrier 263 ± 3 kJ/mol, reaction energy 5 ± 3 kJ/mol
- C=CC1OC(C)=C(Cl)O1.F: barrier 271 ± 3 kJ/mol, reaction energy 113 ± 3 kJ/mol  (loss of hydrogen fluoride)
- C=C[C@H](O)O[C@H](Cl)C(=C)F: barrier 335 ± 3 kJ/mol, reaction energy 98 ± 3 kJ/mol
- C=C=CO[C@H](Cl)[C@](C)(O)F: barrier 338 ± 3 kJ/mol, reaction energy 116 ± 3 kJ/mol

---

Reactions of F[C@H]1C[C@@H](Br)SCN1
- FC1C[CH-][S+](Br)CN1: barrier 160 ± 2 kJ/mol, reaction energy 91 ± 2 kJ/mol  ([1,2] shift of a group)
- BrC1CC=NCS1.F: barrier 177 ± 2 kJ/mol, reaction energy 49 ± 2 kJ/mol  (loss of hydrogen fluoride)
- BrC1C=CNCS1.F: barrier 188 ± 2 kJ/mol, reaction energy 52 ± 2 kJ/mol  (loss of hydrogen fluoride)
- C=N[C@@H](F)C[C@H](S)Br: barrier 212 ± 3 kJ/mol, reaction energy 66 ± 2 kJ/mol
- FC(/C=C/Br)NCS: barrier 298 ± 9 kJ/mol, reaction energy 88 ± 2 kJ/mol
- F[C@H]1[CH-][C@@H](Br)SC[NH2+]1: barrier 325 ± 3 kJ/mol, reaction energy 297 ± 3 kJ/mol  (hydrogen shift)
- F[C@H]1C[C@@H](Br)S[CH-][NH2+]1: barrier 342 ± 2 kJ/mol, reaction energy 216 ± 2 kJ/mol  ([1,2] hydrogen shift)
- CC(Br)SC/N=C/F: barrier 445 ± 2 kJ/mol, reaction energy 55 ± 2 kJ/mol
- CC(Br)SC/N=C\F: barrier 445 ± 2 kJ/mol, reaction energy 52 ± 2 kJ/mol

---

Reactions of CC(=S)[C@H]1O[C@H]([SiH3])C(Cl)(Cl)S1
- CC(=S)C1OC([SiH3])=C(Cl)S1.Cl: barrier 205 ± 3 kJ/mol, reaction energy 36 ± 3 kJ/mol  (loss of hydrogen chloride)
- C=C(S)[C@H]1O[C@H]([SiH3])C(Cl)(Cl)S1: barrier 248 ± 3 kJ/mol, reaction energy 13 ± 3 kJ/mol  ([1,3] hydrogen shift)
- CC(=S)C(S)OC([SiH3])=C(Cl)Cl: barrier 270 ± 9 kJ/mol, reaction energy 61 ± 3 kJ/mol
- C/C([S-])=C1/[O+]=CC(Cl)(Cl)S1.[SiH4]: barrier 280 ± 3 kJ/mol, reaction energy 221 ± 9 kJ/mol

---

Reactions of CSC(C)(C)C(C)(C)C
- C=C(C)C(C)(C)C.CS: barrier 268 ± 3 kJ/mol, reaction energy 84 ± 3 kJ/mol  (loss of methanethiol)
- CSCC(C)C(C)(C)C: barrier 364 ± 3 kJ/mol, reaction energy -2 ± 3 kJ/mol
- C=C(C)SC.CC(C)C: barrier 444 ± 3 kJ/mol, reaction energy 75 ± 3 kJ/mol

---

Reactions of C=C(C)CCN1OO1.NC1CNS1
- C[C@H](CCN1OO1)CN[C@H]1CNS1: barrier 277 ± 4 kJ/mol, reaction energy -68 ± 4 kJ/mol  (addition)

---

Reactions of NBCC=O.O=C(Cl)C1=CC1
- NB(CC=O)C1(C(=O)Cl)CC1: barrier 78 ± 3 kJ/mol, reaction energy -269 ± 3 kJ/mol  (addition)
- NB(CC=O)OC(Cl)=C1CC1: barrier 110 ± 3 kJ/mol, reaction energy -231 ± 3 kJ/mol  (addition)
- NB(CC=O)OC(Cl)C1=CC1: barrier 123 ± 3 kJ/mol, reaction energy -165 ± 3 kJ/mol  (addition)
- NBC[C@H](O)[C@H]1C=C1C(=O)Cl: barrier 142 ± 3 kJ/mol, reaction energy -59 ± 3 kJ/mol  (addition)
- NBCCOC1C=C1C(=O)Cl: barrier 145 ± 3 kJ/mol, reaction energy -19 ± 3 kJ/mol  (addition)
- NB/C=C\OC(O)(Cl)C1=CC1: barrier 149 ± 3 kJ/mol, reaction energy 23 ± 3 kJ/mol  (addition)
- NBCC(=O)C1C/C1=C(/O)Cl: barrier 189 ± 3 kJ/mol, reaction energy -119 ± 3 kJ/mol  (addition)

---

Reactions of CC/C=N\C=O.ClC#CC1=CS1
- CCC1C(C#CCl)=CSN1C=O: barrier 90 ± 9 kJ/mol, reaction energy -289 ± 4 kJ/mol
- C[C@H](/C=N\C=O)[C@@H](Cl)C#CC=S: barrier 99 ± 9 kJ/mol, reaction energy -248 ± 4 kJ/mol
- CC/C=N\[C@H]1O[C@H]1C(=S)C#CCl: barrier 102 ± 4 kJ/mol, reaction energy -122 ± 4 kJ/mol
- CCC(N=C=O)/C(=C/Cl)C1=CS1: barrier 117 ± 4 kJ/mol, reaction energy -272 ± 4 kJ/mol  (addition)

---

Reactions of O=[N+]([O-])c1ccc(CS)cc1.[CH2-][S+](C)C
- C=O.CSC.O=Nc1ccc(CS)cc1: barrier 73 ± 5 kJ/mol, reaction energy -158 ± 4 kJ/mol  (loss of formaldehyde)

---

Reactions of O=c1cc(O)oo1
- O=C(O)C1OC1=O: barrier 102 ± 9 kJ/mol, reaction energy -155 ± 1 kJ/mol  ([3,3] sigmatropic shift)
- O=C(O)C=C1OO1: barrier 124 ± 1 kJ/mol, reaction energy 107 ± 1 kJ/mol  ([1,5] shift of a group)
- O=C=CC(=O)OO: barrier 244 ± 1 kJ/mol, reaction energy 41 ± 1 kJ/mol
- O=C1CC(=O)OO1: barrier 272 ± 1 kJ/mol, reaction energy -44 ± 1 kJ/mol  ([1,3] hydrogen shift)

---

Reactions of BC(=O)C(=C)Cl.N=C=CN=O
- B[C@](O)(C(=C)Cl)[C@H](C#N)N=O: barrier 44 ± 3 kJ/mol, reaction energy -126 ± 3 kJ/mol  (addition)
- BC1=C(Cl)CC(N=O)C(=N)O1: barrier 93 ± 4 kJ/mol, reaction energy -190 ± 3 kJ/mol  ([4+2] cycloaddition)
- B/C([O-])=C(\Cl)CC(=N)C=[N+]=O: barrier 95 ± 9 kJ/mol, reaction energy -43 ± 9 kJ/mol  (addition)